Calculated reactions, lowest barriers found (gas phase, electronic energies; from a machine-learned potential, ±2 kJ/mol)

product, barrier, reaction energy (kJ/mol)

From Cc1c[nH]cc1O
CC1=C(O)C=NC1	188	38  ([1,5] hydrogen shift)
CC1=C(O)CN=C1	192	36  ([1,5] hydrogen shift)
CC1=CNCC1=O	281	-5  ([1,3] hydrogen shift)